Computed activation energies (gas phase, electronic energies; relative to the pair in contact; ±0.7 kcal/mol)

Reactant: O.[C-]#Cc1ccc(Cl)cc1
Product: O/C=[C-]\c1ccc(Cl)cc1
Barrier: 30.1 kcal/mol